Computed reactions and barriers (gas phase, no zero-point energy; relative to separate molecules; ±9 kJ/mol)

CNC(N=[O:2])=[S:1].NN1C/[C:3]1=[CH:4]\P → CNC1=N[O:2][C@@:3]2(CN2N)[C@@H:4](P)[S:1]1 ([4+2] cycloaddition): formed S1-C4, O2-C3; ΔE = -197 kJ/mol, barrier 83 kJ/mol

C[NH:1]C(N=O)=[S:2].NN1C/[C:3]1=[CH:4]\P → C/[N:1]=C(\N=O)[S:2][C:3]1([CH2:4]P)CN1N (addition): broken N1-H5; formed S2-C3, H5-C4; ΔE = -81 kJ/mol, barrier 122 kJ/mol

C[NH:1]C(N=O)=[S:2].NN1C/[C:3]1=[CH:4]\P → C/[N:1]=C(\N=O)[S:2][C@@H:4](P)[C@@H:3]1CN1N (addition): broken N1-H5; formed S2-C4, H5-C3; ΔE = -75 kJ/mol, barrier 136 kJ/mol